[1,2] shift of a group, calculated barrier and reaction energy (gas phase, electronic energies; closed-shell steps only; machine-learned potential)

(barrier, reaction energy; eV)
FC1BCO1 | F[BH-]1C=[O+]C1 | 0.16 ± 0.02 | -1.07 ± 0.02
CNOC1([SiH3])CCN=N1 | CNOC1=[N+]([SiH3])[N-]CC1 | 1.38 ± 0.03 | +0.66 ± 0.03
FC1(Cl)CCS1 | F[C-]1CC[S+]1Cl | 1.94 ± 0.02 | +1.46 ± 0.02
C=C(S)C#CNCON | C=C(S)C#CNC[NH2+][O-] | 2.45 ± 0.09 | +0.63 ± 0.03
O=[N+]([O-])[C@H]1CO[C@@H](OP(=O)(O)O)C1 | O=NO[C@H]1CO[C@@H](OP(=O)(O)O)C1 | 2.71 ± 0.04 | +0.12 ± 0.04
CCC(Cl)Br | CC[CH-][Cl+]Br | 2.94 ± 0.09 | +2.28 ± 0.02